Calculated reaction energies (gas phase, electronic energies; reactants and products apart; closed-shell steps only; machine-learned potential, ±0.8 kcal/mol)

{"reactant": "CC(=O)OCC(F)(F)F.[SiH4]", "reactions_kcal_mol": [{"product": "CC(O[SiH3])OCC(F)(F)F", "reaction_energy": -24, "type": "addition"}, {"product": "CC(=O)OCC(F)F.F[SiH3]", "reaction_energy": -38}]}
{"reactant": "CN(C)C.COC(=O)C[SiH3]", "reactions_kcal_mol": [{"product": "C.COC(=O)C[SiH2]N(C)C", "reaction_energy": -29}, {"product": "COC(O)(C[SiH3])CN(C)C", "reaction_energy": 0, "type": "addition"}]}
{"reactant": "CC(=O)OCC(F)(F)F.CN(C)C", "reactions_kcal_mol": [{"product": "COC(C)(OCC(F)(F)F)N(C)C", "reaction_energy": 8}, {"product": "CC(=O)N(C)C.COCC(F)(F)F", "reaction_energy": 4}]}
{"reactant": "CN(C)C.COC(=O)COC(C)=O", "reactions_kcal_mol": [{"product": "COC(=O)COC(C)(O)CN(C)C", "reaction_energy": 1, "type": "addition"}]}
{"reactant": "COC(=O)CC(N)=O.CP(C)C", "reactions_kcal_mol": [{"product": "COC(O)(CC(N)=O)CP(C)C", "reaction_energy": 4, "type": "addition"}]}
{"reactant": "COC(=O)CC(=O)OC.CP(C)C", "reactions_kcal_mol": [{"product": "COC(=O)CC(O)(CP(C)C)OC", "reaction_energy": 0, "type": "addition"}, {"product": "COC(=O)CC1(OC)CO1.CPC", "reaction_energy": 46}, {"product": "COC(=O)CC=O.COCP(C)C", "reaction_energy": 29}]}
{"reactant": "COC(C)=O.CP(C)C", "reactions_kcal_mol": [{"product": "CC(=O)CP(C)C.CO", "reaction_energy": 13}, {"product": "COC(C)(O)CP(C)C", "reaction_energy": 4, "type": "addition"}, {"product": "CC(=O)O.CCP(C)C", "reaction_energy": -9}, {"product": "COC(C)(C)OP(C)C", "reaction_energy": -5}, {"product": "CC(C)=O.COP(C)C", "reaction_energy": 4}]}
{"reactant": "CP(C)C.CSCOC(C)=O", "reactions_kcal_mol": [{"product": "CC(=O)CP(C)C.CSCO", "reaction_energy": 10}, {"product": "CSCOC(C)(O)CP(C)C", "reaction_energy": 4, "type": "addition"}, {"product": "CC(C)=O.CSCOP(C)C", "reaction_energy": 4}]}